C#CCCC(=O)O with 6 partners: lowest calculated barriers found (gas phase, electronic energies; reactants and products apart; ±0.5 kcal/mol)

ozone: O=C(O)CCC1=COOO1, barrier 9.1 kcal/mol, ΔE -63.3 kcal/mol
hydrogen cyanide: C#CCCC(=O)OC=N, barrier 23.6 kcal/mol, ΔE -2.8 kcal/mol
methylamine: C#CCCC(O)(O)NC, barrier 37.0 kcal/mol, ΔE 1.1 kcal/mol
acetic acid: CC(O)(O)C=C=CCC(=O)O, barrier 42.3 kcal/mol, ΔE 0.3 kcal/mol
ethanol: C#CCCC(=O)OCC.O, barrier 44.1 kcal/mol, ΔE -4.2 kcal/mol
silane: C#CCCC(=O)O[SiH3].[H][H], barrier 48.7 kcal/mol, ΔE -15.2 kcal/mol